Calculated reaction path (electronic energies, gas phase; machine-learned potential, ±0.3 kcal/mol)

CBr.C[O-] → CO.[CH2-]Br (hydrogen transfer between molecules)

Start (Å)
C 0.16 -0.68 -1.34
Br 1.27 -1.60 -2.78
H -0.55 -1.42 -1.02
H -0.29 0.16 -1.82
H 0.87 -0.41 -0.58
C -0.41 0.77 1.42
O -1.21 0.46 0.37
H -0.74 1.66 2.01
H -0.31 -0.04 2.19
H 0.65 1.01 1.15

Saddle point (Å), 4.6 kcal/mol above the start
C 0.74 0.21 1.40
Br 2.67 -0.26 1.06
H 0.38 -0.70 1.90
H 0.05 0.65 0.21
H 0.83 0.98 2.18
C -0.91 -0.22 -1.36
O -0.58 0.96 -0.72
H -0.55 -1.10 -0.80
H -2.00 -0.34 -1.49
H -0.47 -0.29 -2.37

Product (Å), 4.0 kcal/mol from the start
C 0.63 0.24 1.52
Br 2.46 -0.53 1.01
H 0.22 -0.62 2.09
H -0.24 0.78 0.15
H 0.93 0.97 2.29
C -0.77 -0.22 -1.43
O -0.79 0.97 -0.71
H -0.31 -1.03 -0.84
H -1.78 -0.54 -1.71
H -0.19 -0.13 -2.36

Bond lengths, start to saddle to product (Å; atoms in order): C1-H4 1.08, 1.45, 1.72; H4-O7 2.40, 1.16, 1.04


C1C2=C1P2 → C=C1C#[PH]1 (ring opening)

Start (Å)
C 0.46 -0.57 0.83
C -0.38 0.56 0.32
C -0.22 -0.53 -0.50
P -0.04 1.03 -1.39
H -0.03 -1.19 1.57
H 1.53 -0.49 0.93
H -1.40 1.10 -1.76

Saddle point (Å), 11.0 kcal/mol above the start
C 0.56 -0.75 0.75
C -0.77 0.71 0.45
C -0.22 -0.29 -0.29
P -0.04 1.11 -1.36
H 0.09 -1.13 1.64
H 1.65 -0.74 0.70
H -1.35 1.00 -1.89

Product (Å), -5.8 kcal/mol from the start
C 0.68 -0.87 0.76
C -1.34 0.78 0.20
C -0.29 -0.01 0.42
P -0.19 1.31 -1.05
H 0.96 -0.98 1.80
H 1.19 -1.46 0.01
H -1.09 1.13 -2.14

Bond lengths, start to saddle to product (Å; atoms in order): C1-C2 1.49, 2.00, 2.67